Calculated reaction energies (electronic energies, gas phase; relative to separate molecules; from a machine-learned potential, ±0.7 kcal/mol)

# C=CO.N#C/C=C\C(N)=O
  N#CCC(CC=O)C(N)=O   energy change -36.5 kcal/mol
  NC(=O)[C@@H]1C=C=NC[C@@H]1O   energy change 15.7 kcal/mol